Substituent effects on [R]C=CO with acetylium (addition), calculated (gas phase, electronic energies; relative to the pair in contact; lowest routes found)

R = isopropenyl: C=C(C)/C=C/O.CC#[O+] → C=C(C)/C=C/OC(C)=[OH+]

barrier, kJ/mol
C=CO.CC#[O+] → C=COC(C)=[OH+]: 129 ± 1
CC#[O+].O/C=C/B(O)O → CC(=[OH+])O/C=C/B(O)O: 122 ± 3
C=C(C)/C=C/O.CC#[O+] → C=C(C)/C=C/OC(C)=[OH+]: 124 ± 2
CC#[O+].O/C=C/OC(F)(F)F → CC(=[OH+])O/C=C/OC(F)(F)F: 130 ± 3
CC#[O+].O/C=C/CF → CC(=[OH+])O/C=C/CF: 139 ± 2